Isomers by computed energy, kJ/mol (electronic energies, gas phase; best shapes found; ±1.3 kJ/mol)

O=C1CC1=C=CCO  0
C#CC1=C(OCO)C1  61
C=C=C1C=C1OCO  99
C#CC(=C)[C]OCO  140